Easiest calculated reactions found for NC=O, by partner (gas phase, electronic energies; relative to separate molecules; closed-shell steps only; machine-learned potential)

barrier and reaction energy in kcal/mol
aniline → N=C1C=CC=C[C@@H]1[C@H](N)O   38.8 ± 0.7   +23.1 ± 0.7
isoprene → CC1=CCOC(N)C1   41.0 ± 0.6   -11.3 ± 0.6
methanethiol → CSC(N)O   33.3 ± 0.3   +0.9 ± 0.3
trimethylamine → CN(C)CC(N)O   77.7 ± 0.5   -3.4 ± 0.5
acetic acid → CC(O)(O)OC=N   24.0 ± 0.5   +11.0 ± 0.5
hydrazoic acid → [N-]=[N+]=NC(N)O   21.9 ± 0.4   +1.1 ± 0.4
phosphine → NC(O)P   49.4 ± 0.3   +3.8 ± 0.3